Lowest calculated barriers found (gas phase, no zero-point energy; relative to separate molecules; products apart, ions in contact; closed-shell steps only)

reaction, reaction energy, barrier (kJ/mol)
CC[C@]1(NC)C[SiH2][C@H](O)N1 -> CCC(N)(C[SiH2]C=O)NC | 19 ± 3 | 156 ± 3
CC[C@]1(NC)C[SiH2][C@H](O)N1 -> CCC1=NC(O)[SiH2]C1.CN | 41 ± 3 | 197 ± 3
CC[C@]1(NC)C[SiH2][C@H](O)N1 -> CCC1(NC)C[SiH2]C=N1.O | 22 ± 3 | 199 ± 3
CC[C@]1(NC)C[SiH2][C@H](O)N1 -> CC/C(C[SiH2]C(N)O)=N/C | 9 ± 3 | 224 ± 3
CC[C@]1(NC)C[SiH2][C@H](O)N1 -> CC.CNC1=NC(O)[SiH2]C1 | 8 ± 3 | 367 ± 3
CC[C@H]1C[C@@]1(Cl)C(C)C -> C=C(C(C)C)C(Cl)CC | -21 ± 3 | 222 ± 3
CC[C@H]1C[C@@]1(Cl)C(C)C -> CCC1=C(C(C)C)C1.Cl | 162 ± 3 | 280 ± 3
CC[C@H]1C[C@@]1(Cl)C(C)C -> CCC1C=C1C(C)C.Cl | 175 ± 3 | 281 ± 3
CC[C@H]1C[C@@]1(Cl)C(C)C -> CCC/C=C(/Cl)C(C)C | -27 ± 3 | 291 ± 9
CC[C@H]1C[C@@]1(Cl)C(C)C -> C/C=C/CC(Cl)C(C)C | -31 ± 3 | 298 ± 9
CNC(C)PN.COSC(O)P -> CNC(C)P(N)OC.OC(P)S | -140 ± 4 | 231 ± 4
CC(C)(O)CC(N)C=N -> CC(C)(O)/C=C/C=N.N | 70 ± 3 | 286 ± 3
CC(C)(O)CC(N)C=N -> CC(C)(O)C/C(N)=C\N | 4 ± 3 | 297 ± 3
CC(C)(O)CC(N)C=N -> CC(C)=CC(N)C=N.O | 78 ± 3 | 300 ± 3
CC(C)(O)CC(N)C=N -> C=C(C)CC(N)C=N.O | 81 ± 3 | 308 ± 3
CC(C)(O)CC(N)C=N -> C#N.CC(C)(O)CCN | 60 ± 3 | 421 ± 9
O=CC(=N\O)/C(C#CF)=C\O -> O=C/C(C#CF)=C(/C=O)NO | 17 ± 3 | 43 ± 3
O=CC(=N\O)/C(C#CF)=C\O -> O/N=C1/C2=C=C(F)[C@H]1O[C@@H]2O | 210 ± 3 | 312 ± 3
O=CC(=N\O)/C(C#CF)=C\O -> O=C1C(F)=C=C(CO)/C1=N/O | 58 ± 3 | 339 ± 3
C/C=N\C(N)F.CC(O)C#N -> C[C@@H](/N=C(\F)[C@H](C)O)/N=C/N | -76 ± 3 | 136 ± 3
C/C=N\C(N)F.CC(O)C#N -> CC(O)=C=N[C@H](C)N[C@@H](N)F | 36 ± 3 | 157 ± 3
C/C=N\C(N)F.CC(O)C#N -> C/C=N\[C@H](F)N[C@@H](C)C#N.O | -22 ± 3 | 345 ± 3
CC(=N)C(S)CN=O -> C=NO[SH+][CH-]C(C)=N | 148 ± 2 | 184 ± 2
CC(=N)C(S)CN=O -> C/C(N)=C(\S)CN=O | -4 ± 2 | 247 ± 2
CC(=N)C(S)CN=O -> CC(=N)C(S)/C=N/O | -65 ± 2 | 267 ± 2
CC(=N)C(S)CN=O -> CC(=N)/C=C/N=O.S | 66 ± 2 | 274 ± 2
CC(=N)C(S)CN=O -> CC(=N)C(C)(S)N=O | -5 ± 2 | 299 ± 2
CC1C=C=NC(=O)C1 -> C/C=C\C#N.C=C=O | -38 ± 2 | 139 ± 2
CC1C=C=NC(=O)C1 -> C/C=C/C#N.C=C=O | -36 ± 2 | 140 ± 2
CC1C=C=NC(=O)C1 -> C#CN=C=O.C=CC | 70 ± 2 | 164 ± 2
CC1C=C=NC(=O)C1 -> CC(C=C=O)CC#N | -124 ± 2 | 184 ± 2
CC1C=C=NC(=O)C1 -> C#CNC(=O)CC=C | -2 ± 2 | 254 ± 2
CC1C=C=NC(=O)C1 -> CC1C=C=NC(O)=C1 | 73 ± 2 | 318 ± 2
C=CCC1C[O+]1COC -> C=CCC1C[O+](C)CO1 | -73 ± 2 | 144 ± 2
C=CCC1C[O+]1COC -> C=CCC/C=[O+]/COC | -79 ± 2 | 153 ± 2
C=CCC1C[O+]1COC -> C=CCC1C[O+]1C.C=O | 29 ± 2 | 263 ± 2
C=CCC1C[O+]1COC -> C.[CH2+][C@H]1C[C@H]1COC=O | -30 ± 2 | 357 ± 2
BCCC.CC(Cl)CF -> CC(C)Cl.CCCBF | -239 ± 3 | 169 ± 3
C[C@H]1S[C@H](Cl)[C@]1(C)Cl -> C[C@H]1S[C@]1(C)C(Cl)Cl | 14 ± 2 | 209 ± 2
C[C@H]1S[C@H](Cl)[C@]1(C)Cl -> CC1=C(C)C(Cl)S1.Cl | 72 ± 2 | 261 ± 2
C[C@H]1S[C@H](Cl)[C@]1(C)Cl -> C/C(Cl)=C/Cl.CC=S | 117 ± 2 | 265 ± 9
CNNC(=N)C(N)=C=O -> C=N.N=C(N)C(N)=C=O | -15 ± 3 | 214 ± 3
CNNC(=N)C(N)=C=O -> CNN1C(=N)C(N)C1=O | -55 ± 3 | 262 ± 3